Isomers, calculated energies in kcal/mol (gas phase, no zero-point energy; best shapes found; ±0.6 kcal/mol)

| isomer | energy |
|---|---|
| F[Si@@]12CC[C@@H](CP1)C2 | 0.0 |
| FC[Si]1=PCCCC1 | 70.8 |
| FC[Si@]12CC[C@H]1CP2 | 79.0 |
| CCC1CP=[Si]1CF | 87.1 |
| C=CCC[Si](=P)CF | 88.4 |

| isomer | energy |
|---|---|
| CC1=CC=C/C1=C\CBr | 0.0 |
| CC1=C(/C=C\Br)CC=C1 | 1.6 |
| CC1=CCC=C1/C=C\Br | 3.9 |
| CC1=CC=CC1/C=C\Br | 6.8 |

| isomer | energy |
|---|---|
| BC(CO)CCl | 0.0 |
| BC(O)CCCl | 0.7 |
| [BH3-]C(C=[OH+])CCl | 15.5 |

| isomer | energy |
|---|---|
| CC(C)[SiH](N)S | 0.0 |
| C[C@H](S)[Si@H](C)N | 15.7 |
| C[C-](S)[SiH](C)[NH3+] | 66.6 |

| isomer | energy |
|---|---|
| C[C@@H](C(N)=P)[C@](F)(C#N)C=O | 0.0 |
| CCC(F)(C#N)C(=O)C(=N)P | 0.5 |
| C[C@H]1[C@](N)(P)C(=O)[C@@]1(F)C#N | 7.6 |

| isomer | energy |
|---|---|
| C=C(C(=O)F)C(O)P | 0.0 |
| C=C(C=P)C(O)(O)F | 6.1 |
| C=C1[C@H](P)O[C@]1(O)F | 20.6 |
| OC1=C(CF)C(P)O1 | 32.9 |